Loss of methanethiol, calculated reaction energy and barrier (electronic energies, gas phase; products apart; closed-shell steps only)

reaction energy, barrier in kcal/mol
- CS[C@@H]1CC=C(C)[C@H]1C → CC1=CC=CC1C.CS: +20.4 ± 0.6, 71.0 ± 0.6
- CS[C@@]1(O)C[C@]1(Br)N=O → CS.O=NC1(Br)CC1=O: +27.3 ± 0.6, 53.4 ± 0.6
- CSCCN(S)C(C)Br → C=CN(S)C(C)Br.CS: +21.1 ± 0.6, 73.6 ± 0.7
- CPCC(O)(CF)SC → CPCC(=O)CF.CS: +13.3 ± 0.6, 46.9 ± 0.6
- CC(S)P(C)C → C/C=P/C.CS: +29.4 ± 0.4, 102.8 ± 2.0
- CPCC(O)(CF)SC → CP/C=C(\O)CF.CS: +19.8 ± 0.6, 58.9 ± 0.6
- CSC(C)(CF)ON → C=C(CF)ON.CS: +24.2 ± 0.6, 59.9 ± 0.6
- CSC(C)(O)CN → C/C(O)=C/N.CS: +19.9 ± 0.5, 68.3 ± 0.5
- CSC(C)(O)CN → CC(=O)CN.CS: +14.1 ± 0.5, 29.2 ± 0.5
- CSC1(CF)OC/C1=C(/C)S → CC(=S)C1=C(CF)OC1.CS: +20.9 ± 0.8, 56.9 ± 0.8